Calculated reactions, lowest barriers found (electronic energies, gas phase; reactants and products apart; from a machine-learned potential, ±0.8 kcal/mol)

From C1CC[SiH2]C1.NPC(S)CO
* NPC(S)CO[SiH]1CCCC1.[H][H], Ea = 38.7 kcal/mol; ΔE -19.2 kcal/mol
* NPC(CO)S[SiH]1CCCC1.[H][H], Ea = 46.5 kcal/mol; ΔE -12.5 kcal/mol

---

From C=C(CF)C(C)OCN(C)C
* C/C=C(\C)CF.CN(C)C=O, Ea = 46.4 kcal/mol; ΔE -13.9 kcal/mol
* C=CC(=C)CF.CN(C)CO, Ea = 75.1 kcal/mol; ΔE 14.8 kcal/mol
* C#CC(C)OCN(C)C.CF, Ea = 107.1 kcal/mol; ΔE 39.0 kcal/mol  (loss of fluoromethane)